Loss of ethylene: 6 computed examples (gas phase, no zero-point energy; products apart; closed-shell steps only; ±0.6 kcal/mol)

barrier, reaction energy in kcal/mol
- C=C(CC=O)C(C)(F)CC → C/C(F)=C(\C)CC=O.C=C: 61.1, 26.2
- CCO/C=C(/C)C(N)F → C=C.C[C@H](C=O)[C@H](N)F: 48.1, 9.8
- CCN(C#N)C=O → C=C.N#C/N=C\O: 66.1, 30.1
- CCC1=NC(C)(CC)C1 → C=C.CCC1CC(C)=N1: 62.4, 28.8
- CC[Si](C)(C)Cl → C=C.C[SiH](C)Cl: 86.9, 35.1
- CC=C=C(CC)OCC → C/C=C\C(=O)CC.C=C: 47.5, -5.6